Loss of isocyanic acid: 4 computed examples (electronic energies, gas phase; products apart; closed-shell steps only)

(barrier, reaction energy; eV)
O=C=NN1C=CC1 | C1=CN=C1.N=C=O | 2.27 ± 0.09 | 0.72 ± 0.02
CPC(N)OC(N)=O | CPC(N)O.N=C=O | 2.48 ± 0.02 | 1.05 ± 0.02
O=c1ocns1 | N=C=O.O=C=S | 2.55 ± 0.02 | -0.75 ± 0.02
O=C=NC(CO)CCO | N=C=O.O/C=C/CCO | 3.03 ± 0.03 | 0.67 ± 0.03